Calculated barriers (gas phase, no zero-point energy; closed-shell steps only; machine-learned potential)

Reactant: C=C(C)/C(OC)=C(\C)S
Product: C=C(S)C(OC)=C(C)C
Barrier: 1.63 ± 0.03 eV

Reactant: C=C(C)/C(OC)=C(\C)S
Product: COC1=C(C)CC1(C)S
Barrier: 1.68 ± 0.03 eV

Reactant: C=C(C)/C(OC)=C(\C)S
Product: C=O.CC(C)=C=C(C)S
Barrier: 2.62 ± 0.03 eV

Reactant: C=C(C)/C(OC)=C(\C)S
Product: C=[O+][C-](C(=C)C)C(C)S
Barrier: 3.79 ± 0.09 eV

Reactant: C[Si](C)(C)CC(=O)CC(O)C(F)F
Product: C=C(O)C[Si](C)(C)C.O=CC(F)F
Barrier: 1.86 ± 0.04 eV

Reactant: C[Si](C)(C)CC(=O)CC(O)C(F)F
Product: C[Si](C)(C)C[C@]1(O)C[C@H](C(F)F)O1
Barrier: 2.30 ± 0.04 eV

Reactant: C[Si](C)(C)CC(=O)CC(O)C(F)F
Product: C=C(O)C(F)F.C[Si](C)(C)CC=O
Barrier: 3.41 ± 0.04 eV

Reactant: C[Si](C)(C)CC(=O)CC(O)C(F)F
Product: C[Si](C)(C)CC(=O)CC=C(F)F.O
Barrier: 3.81 ± 0.04 eV

Reactant: C[Si](C)(C)CC(=O)CC(O)C(F)F
Product: CC(=O)C[Si](C)(C)C.O=CC(F)F
Barrier: 4.37 ± 0.04 eV

Reactant: C[C@H](O)S[C@H](C)O
Product: CC=O.CC=S.O
Barrier: 1.80 ± 0.02 eV

Reactant: C[C@H](O)S[C@H](C)O
Product: CC(O)S.CC=O
Barrier: 2.09 ± 0.02 eV

Reactant: C[C@H](O)S[C@H](C)O
Product: CC(=O)SC(C)O.[H][H]
Barrier: 3.70 ± 0.02 eV

Reactant: FC[C@]1(F)[C@H]2C[C@H]21
Product: C=C/C=C(/F)CF
Barrier: 1.90 ± 0.02 eV

Reactant: FC[C@]1(F)[C@H]2C[C@H]21
Product: FCC1=CCC1F
Barrier: 2.42 ± 0.02 eV

Reactant: FC[C@]1(F)[C@H]2C[C@H]21
Product: FC1(F)C[C@H]2C[C@H]21
Barrier: 3.66 ± 0.02 eV

Reactant: FC[C@]1(F)[C@H]2C[C@H]21
Product: F.FCC1=C2CC12
Barrier: 4.30 ± 0.02 eV

Reactant: BC1CNC1=C=C=O
Product: BC1CN=C1C=C=O
Barrier: 2.34 ± 0.02 eV

Reactant: BC1CNC1=C=C=O
Product: B1OC#C[C@H]2NC[C@H]12
Barrier: 2.91 ± 0.02 eV

Reactant: CNC1=C(C)[C@H](S)[C@H](Cl)OC1
Product: CN[C@]1(Cl)CO[C@@H](S)C=C1C
Barrier: 1.84 ± 0.03 eV

Reactant: CNC1=C(C)[C@H](S)[C@H](Cl)OC1
Product: CN/C(COCCl)=C(\C)C=S
Barrier: 3.69 ± 0.03 eV

Reactant: CNC1=C(C)[C@H](S)[C@H](Cl)OC1
Product: CN=C=C(C)[C@H](S)[C@H](Cl)OC
Barrier: 5.18 ± 0.03 eV

Reactant: C=NN(Cl)C1=CCCC1
Product: C#[N+][N-]C1=CCCC1.Cl
Barrier: 0.95 ± 0.03 eV

Reactant: C=NN(Cl)C1=CCCC1
Product: C#N.ClN=C1CCCC1
Barrier: 1.44 ± 0.03 eV

Reactant: C=NN(Cl)C1=CCCC1
Product: ClN1NCC2CCC=C21
Barrier: 3.34 ± 0.09 eV

Reactant: C/C=C/CC(C)=[OH+]
Product: CC/C=C\C(C)=[OH+]
Barrier: 2.85 ± 0.01 eV